Calculated reaction energies (gas phase, no zero-point energy; reactants and products apart; ±0.7 kcal/mol)

Reactant: CC[C@H](O)N[C@@H](C)F
Product: CC(N)F.CCC=O
Reaction energy: 14.2 kcal/mol

Reactant: CC[C@H](O)N[C@@H](C)F
Product: CC/C=N\C(C)F.O
Reaction energy: 20.5 kcal/mol

Reactant: C#C[C@](C)(N)[C@@H](C)[C@@H](C)Br
Product: Br.C#C[C@](C)(N)[C@@H](C)C=C
Reaction energy: 20.5 kcal/mol

Reactant: C#C[C@](C)(N)[C@@H](C)[C@@H](C)Br
Product: Br.C#CC(C)(N)/C(C)=C\C
Reaction energy: 21.5 kcal/mol

Reactant: C#C[C@](C)(N)[C@@H](C)[C@@H](C)Br
Product: C=C=C(C)N.C=CC(C)Br
Reaction energy: 19.0 kcal/mol

Reactant: C#C[C@](C)(N)[C@@H](C)[C@@H](C)Br
Product: C[C@H]1[C@@](C)(Br)C[C-]2[NH2+][C@@]21C
Reaction energy: 29.2 kcal/mol

Reactant: C#C[C@](C)(N)[C@@H](C)[C@@H](C)Br
Product: C=C1N[C@]1(C)[C@@H](C)[C@@H](C)Br
Reaction energy: 0.0 kcal/mol

Reactant: FC(CP)CS.OC1=CN(P)O1
Product: FC(CP)CS.O=C1CN(P)O1
Reaction energy: -31.2 kcal/mol